Loss of hydrogen chloride: 15 computed examples (gas phase, electronic energies; closed-shell steps only; ±3 kJ/mol)

barrier in kJ/mol
C[C@]1(Cl)NC[C@H](O)S1>>CC1=NCC(O)S1.Cl  57
CC[C@](C)(Cl)O[C@@](C)(N)Cl>>CCC(C)(Cl)OC(C)=N.Cl  74
C/C=C1\CCC(F)(Cl)N1>>C/C=C1\CC=C(F)N1.Cl  132
Nc1ccc(NC(=O)NCCl)cc1>>C=NC(=O)Nc1ccc(N)cc1.Cl  141
NCNC(=O)NCCl>>C=NC(=O)NCN.Cl  146
CC(Cl)(C=S)C=C=O>>C=C(C=S)C=C=O.Cl  156
CCCC1(CCC(=O)Cl)CO1>>CCCC1(CC=C=O)CO1.Cl  183
C[C@]1(CCl)C[C@H](Cl)O1>>CC1(CCl)C=CO1.Cl  197
C/C(Cl)=C(\C)C(C)Cl>>C=C(Cl)/C(C)=C/C.Cl  207
CNC(N)(Cl)CCO>>CNC(=N)CCO.Cl  211
C[C@]1(CCl)C[C@H](Cl)O1>>C=C(CCl)CC=O.Cl  214
C/C(Cl)=C(\C)C(C)Cl>>C=C/C(C)=C(/C)Cl.Cl  231
C[C@]1(CSN)C[C@@]1(Cl)CCl>>CC1(CSN)C/C1=C/Cl.Cl  284
O=C(Cl)C1=NCC(NO)S1>>Cl.O=C=C1N=CC(NO)S1  308
O=C1CC=C(Cl)CC1>>Cl.O=C1CC#CCC1  387